Calculated reactions, lowest barriers found (gas phase, electronic energies; products apart; machine-learned potential, ±0.6 kcal/mol)

reactant: C=C(C)/C=C\C#CN
product: CC1=CC=C=C(N)C1
barrier: 32.8 kcal/mol
reaction energy: 1.4 kcal/mol

reactant: C=C(C)/C=C\C#CN
product: CC(C)=CC=C=C=N
barrier: 39.9 kcal/mol
reaction energy: 0.0 kcal/mol

reactant: C=C(C)/C=C\C#CN
product: C=C(C)CC=C=C=N
barrier: 72.4 kcal/mol
reaction energy: 6.9 kcal/mol

reactant: PN1CNC1
product: C=N.C=NP
barrier: 41.8 kcal/mol
reaction energy: 9.5 kcal/mol

reactant: PN1CNC1
product: PN1C=NC1.[H][H]
barrier: 88.7 kcal/mol
reaction energy: 23.6 kcal/mol

reactant: C=C=C(Br)C(C)CO
product: C=C/C(Br)=C/C.C=O
barrier: 41.2 kcal/mol
reaction energy: 4.6 kcal/mol

reactant: C=C=C(Br)C(C)CO
product: C=C[C@]1(Br)[C@H](C)[C@@H]1O
barrier: 53.6 kcal/mol
reaction energy: -2.4 kcal/mol

reactant: C=C=C(Br)C(C)CO
product: CC1=C(Br)C(C)CO1
barrier: 58.0 kcal/mol
reaction energy: -27.7 kcal/mol

reactant: C=C=C(Br)C(C)CO
product: C=C1OC[C@@H](C)[C@@H]1Br
barrier: 61.8 kcal/mol
reaction energy: -27.0 kcal/mol

reactant: C=C=C(Br)C(C)CO
product: C=C=C(Br)C(=C)C.O
barrier: 71.5 kcal/mol
reaction energy: 9.1 kcal/mol

reactant: C=C=C(Br)C(C)CO
product: C=C=C(Br)CC.C=O
barrier: 95.7 kcal/mol
reaction energy: 20.4 kcal/mol

reactant: C=C=C(Br)C(C)CO
product: CC1COCC=C1Br
barrier: 103.8 kcal/mol
reaction energy: -24.1 kcal/mol